Easiest reactions found, calculated (electronic energies, gas phase; relative to separate molecules; closed-shell steps only)

{"reactant": "C=COC.N#CCCN=C=O", "reactions_kcal_mol": [{"product": "C/N=C(\\CC=O)CCN=C=O", "reaction_energy": -18, "barrier": 73, "error": 2}, {"product": "COCCC(C#N)CN=C=O", "reaction_energy": -20, "barrier": 85, "error": 1, "type": "addition"}]}